Computed reactions, easiest found (electronic energies, gas phase; reactants and products apart; closed-shell steps only; machine-learned potential)

reactant: C[C@H](CO)[C@H](F)C=C=O
product: CC(/C=C/C(=O)F)CO
barrier: 41 ± 1 kcal/mol
reaction energy: -19 ± 1 kcal/mol

reactant: C[C@H](CO)[C@H](F)C=C=O
product: C[C@@H]1COC(=O)C[C@H]1F
barrier: 46 ± 1 kcal/mol
reaction energy: -30 ± 1 kcal/mol

reactant: C[C@H](CO)[C@H](F)C=C=O
product: CC(C=C=C=O)CO.F
barrier: 60 ± 1 kcal/mol
reaction energy: 28 ± 1 kcal/mol

reactant: C[C@H](CO)[C@H](F)C=C=O
product: C=C(C)C(F)C=C=O.O
barrier: 72 ± 1 kcal/mol
reaction energy: 11 ± 1 kcal/mol

reactant: C[C@H](CO)[C@H](F)C=C=O
product: OC[C@H]1CC(O)=C[C@H]1F
barrier: 75 ± 1 kcal/mol
reaction energy: -12 ± 1 kcal/mol

reactant: CS/C(O)=N\C(=C=S)C(=O)Br
product: C[S+]1C(=S)/C(=C(\[O-])Br)N=C1O
barrier: 12 ± 1 kcal/mol
reaction energy: 11 ± 1 kcal/mol

reactant: CS/C(O)=N\C(=C=S)C(=O)Br
product: CSC(=O)NC(=C=S)C(=O)Br
barrier: 32 ± 1 kcal/mol
reaction energy: -16 ± 1 kcal/mol

reactant: CS/C(O)=N\C(=C=S)C(=O)Br
product: CSC1(O)N=C(C(=O)Br)C1=S
barrier: 41 ± 1 kcal/mol
reaction energy: 18 ± 1 kcal/mol

reactant: CS/C(O)=N\C(=C=S)C(=O)Br
product: CSC(=O)N1C(S)=C1C(=O)Br
barrier: 51 ± 1 kcal/mol
reaction energy: 38 ± 1 kcal/mol

reactant: C=CCC1=NCC1
product: C=CCC(=C)N=C
barrier: 37 ± 1 kcal/mol
reaction energy: -1 ± 1 kcal/mol

reactant: C=CCC1=NCC1
product: C[C@H]1C[C@]12CC=N2
barrier: 59 ± 1 kcal/mol
reaction energy: 9 ± 1 kcal/mol

reactant: C=CCC1=NCC1
product: C[C@H]1C[C@@]12CC=N2
barrier: 61 ± 1 kcal/mol
reaction energy: 9 ± 1 kcal/mol

reactant: C=CCC1=NCC1
product: C#C.C=C1CCN1
barrier: 69 ± 1 kcal/mol
reaction energy: 43 ± 1 kcal/mol

reactant: C=CCC1=NCC1
product: C=C/C=C1\CCN1
barrier: 70 ± 1 kcal/mol
reaction energy: -1 ± 1 kcal/mol

reactant: OCOB1C=NCCC1
product: O/C=[O+]/[BH-]1C=NCCC1
barrier: 44 ± 1 kcal/mol
reaction energy: 31 ± 1 kcal/mol

reactant: OCOB1C=NCCC1
product: C=O.OB1C=NCCC1
barrier: 51 ± 1 kcal/mol
reaction energy: 14 ± 1 kcal/mol

reactant: OCOB1C=NCCC1
product: C=O.O=[B-]1C=[NH+]CCC1
barrier: 52 ± 1 kcal/mol
reaction energy: 38 ± 1 kcal/mol

reactant: OCOB1C=NCCC1
product: C1CNC2OCOB2C1
barrier: 57 ± 1 kcal/mol
reaction energy: -1 ± 1 kcal/mol

reactant: CCC[C@]12C[C@H]1C2(C)C
product: C=CC(CCC)=C(C)C
barrier: 49 ± 1 kcal/mol
reaction energy: -24 ± 1 kcal/mol

reactant: CCC[C@]12C[C@H]1C2(C)C
product: C=C(C)C1(CCC)CC1
barrier: 74 ± 2 kcal/mol
reaction energy: -15 ± 1 kcal/mol

reactant: C=C(Cl)C[C@H]1CNC[C@@H](O)C1
product: C=C=C[C@H]1CNC[C@@H](O)C1.Cl
barrier: 78 ± 1 kcal/mol
reaction energy: 31 ± 1 kcal/mol

reactant: C=C(Cl)C[C@H]1CNC[C@@H](O)C1
product: C=C(Cl)CC1CC=CNC1.O
barrier: 79 ± 1 kcal/mol
reaction energy: 9 ± 1 kcal/mol

reactant: C=C(Cl)C[C@H]1CNC[C@@H](O)C1
product: C[C@]1(Cl)C[C@@H]2C[C@H](O)CN1C2
barrier: 80 ± 1 kcal/mol
reaction energy: -8 ± 1 kcal/mol

reactant: C=C(Cl)C[C@H]1CNC[C@@H](O)C1
product: CC1CC(O)C[N+]2(C[C-]2Cl)C1
barrier: 132 ± 1 kcal/mol
reaction energy: 57 ± 1 kcal/mol

reactant: NC(N)(N)CO.N[SiH2]NC=O
product: N[SiH](NC=O)OCC(N)(N)N.[H][H]
barrier: 36 ± 1 kcal/mol
reaction energy: -25 ± 1 kcal/mol

reactant: NC(N)(N)CO.N[SiH2]NC=O
product: N[SiH2]NC(O)OCC(N)(N)N
barrier: 43 ± 1 kcal/mol
reaction energy: 2 ± 1 kcal/mol

reactant: C=C1C(C(C)C)=C(Cl)C2CN12
product: CC(C)C12CC1=NCC=C2Cl
barrier: 35 ± 2 kcal/mol
reaction energy: 16 ± 1 kcal/mol

reactant: C=C1C(C(C)C)=C(Cl)C2CN12
product: CC(C)C1=C2CN2CC=C1Cl
barrier: 42 ± 1 kcal/mol
reaction energy: 18 ± 1 kcal/mol

reactant: C=C1C(C(C)C)=C(Cl)C2CN12
product: C=C1N=CC=C(Cl)C1C(C)C
barrier: 60 ± 1 kcal/mol
reaction energy: -19 ± 1 kcal/mol

reactant: C=CN(C)C#CCCBr
product: C[N+]1=CCC(CCBr)=[C-]1
barrier: 39 ± 1 kcal/mol
reaction energy: 8 ± 1 kcal/mol

reactant: C=CN(C)C#CCCBr
product: Br.C=CC#CN(C)C=C
barrier: 59 ± 1 kcal/mol
reaction energy: 20 ± 1 kcal/mol

reactant: C=C(C)N1NO1.C[Si@H]1O[C@H]1F
product: C=C(C)N1ON1[SiH](C)OCF
barrier: 17 ± 1 kcal/mol
reaction energy: -55 ± 1 kcal/mol

reactant: CCP12=C(F)C1=C2NC
product: CCP1C(F)=C=C1NC
barrier: 1 ± 1 kcal/mol
reaction energy: -19 ± 1 kcal/mol

reactant: CCP12=C(F)C1=C2NC
product: CCP1=C(F)C=1[C]NC
barrier: 1 ± 1 kcal/mol
reaction energy: -9 ± 1 kcal/mol

reactant: CCP12=C(F)C1=C2NC
product: CCP1C([C]F)=C1NC
barrier: 11 ± 1 kcal/mol
reaction energy: 1 ± 1 kcal/mol

reactant: CO[C@H](C)C[C@H](C)NO
product: COC(C)CC(C)=N.O
barrier: 63 ± 1 kcal/mol
reaction energy: -27 ± 1 kcal/mol

reactant: CO[C@H](C)C[C@H](C)NO
product: C/C=C/C(C)OC.NO
barrier: 76 ± 1 kcal/mol
reaction energy: 22 ± 1 kcal/mol